Easiest reactions found, calculated (electronic energies, gas phase; products apart; from a machine-learned potential, ±2 kJ/mol)

**COC(N)C(C)(C)Cl**
1. COC(Cl)C(C)(C)N; barrier 194 kJ/mol, reaction energy +4 kJ/mol
2. C=C(C)C(N)OC.Cl; barrier 213 kJ/mol, reaction energy +90 kJ/mol
3. COC(N)=C(C)C.Cl; barrier 236 kJ/mol, reaction energy +80 kJ/mol
4. CC(C)(Cl)C=N.CO; barrier 240 kJ/mol, reaction energy +74 kJ/mol
5. CC(C)(Cl)C=O.CN; barrier 322 kJ/mol, reaction energy +50 kJ/mol